Computed reactions and their energies (gas phase, electronic energies; reactants and products apart; ±3 kJ/mol)

# C/C(O)=C\ON.C[SiH](Br)C#N
1. CC(=O)[C@@H](ON)C(=N)[Si@@H](C)Br; ΔE = -48 kJ/mol  (addition)
2. C=C(O)[C@@H](ON)C(=N)[Si@@H](C)Br; ΔE = -8 kJ/mol  (addition)
3. C[C@@H](O)[C@H](N=C=[Si](C)Br)ON; ΔE = 87 kJ/mol  (addition)
# B[C@@H](C)[C@@H](C)C(N)=S
1. B[C@@H](C)[C@@H](C)C(=N)S; ΔE = 49 kJ/mol  ([1,3] hydrogen shift)
2. CBCC(C)C(N)=S; ΔE = -56 kJ/mol
3. BC(C)CC.N=C=S; ΔE = 78 kJ/mol
# C=C1OCC2CNCN12
1. C=NCC1COC(C)=N1; ΔE = -27 kJ/mol
2. C1CC2=NC(CN1)CO2; ΔE = 31 kJ/mol  ([1,3] shift of a group)
3. C=CN1CNCC1C=O; ΔE = 23 kJ/mol
4. C#CN1CNCC1CO; ΔE = 138 kJ/mol
5. C=NCN1CCOC1=C; ΔE = 58 kJ/mol
# C=CC(OC(C)C)PO
1. C/C=C\OC(C)C.O=P; ΔE = 92 kJ/mol
2. C=C/C=P\O.CC(C)O; ΔE = 22 kJ/mol
3. CC(C)O[C@@H]1[C@H](C)P1O; ΔE = -16 kJ/mol
4. C=C=CPO.CC(C)O; ΔE = 104 kJ/mol
5. C=CCOC(C)C.O=P; ΔE = 117 kJ/mol
# C=CCC/C(N)=C1/CCN1
1. N=C1CCCCC12CCN2; ΔE = -110 kJ/mol
2. C1CC/C(=C2/CCN2)NC1; ΔE = -64 kJ/mol
# CC1=NCC1O.N=C(CP)ON
1. C=C1[C@@H](O)CN1[C@](N)(CP)ON; ΔE = -36 kJ/mol  (addition)
2. CC1=NC[C@@H]1O[C@@](N)(CP)ON; ΔE = -43 kJ/mol  (addition)